Calculated reactions (gas phase, no zero-point energy; closed-shell steps only; machine-learned potential)

# N#CC(O)(C#CCl)CF
- N#CC(=C=C(O)Cl)CF: Ea = 267 ± 3 kJ/mol
- O=C(C#CCl)CF.[C-]#[NH+]: Ea = 271 ± 3 kJ/mol
- N#CC1(O)C/C1=C(\F)Cl: Ea = 308 ± 3 kJ/mol
- N#CC1(CF)O/C1=C/Cl: Ea = 332 ± 3 kJ/mol
- C#CCl.N#CC(=O)CF: Ea = 336 ± 3 kJ/mol
- CF.N#CC(=O)C#CCl: Ea = 443 ± 3 kJ/mol

* * *

# C=C(O)[C@]1(C)N[C@@H]1C
- C=C(O)[C-](C)/[NH+]=C/C: Ea = 196 ± 2 kJ/mol
- C=C(O)/C(C)=N/CC: Ea = 283 ± 2 kJ/mol

* * *

# COC(CBr)C(Cl)=C(Br)Br
- C=O.Cl/C(=C\CBr)C(Br)Br: Ea = 215 ± 3 kJ/mol
- C=O.Cl/C(=C/CBr)C(Br)Br: Ea = 239 ± 3 kJ/mol
- COCC(Br)C(Cl)=C(Br)Br: Ea = 243 ± 3 kJ/mol
- COC(CBr)/C(Br)=C(\Cl)Br: Ea = 326 ± 3 kJ/mol
- COC(=C=C(Br)Br)CBr.Cl: Ea = 347 ± 3 kJ/mol
- C.O=C(CBr)C(Cl)=C(Br)Br: Ea = 386 ± 9 kJ/mol